Computed reactions, easiest found (gas phase, no zero-point energy; relative to separate molecules; closed-shell steps only; ±0.03 eV)

# CN(C)/C=C/N.CN(C)C

| product | barrier (eV) | reaction energy (eV) |
|---|---|---|
| CN(C)CC(CN)N(C)C | 4.27 | -0.74 |